Computed reactions, easiest found (gas phase, electronic energies; reactants and products apart; machine-learned potential)

C=CCCS/C(F)=C/F

| product | barrier (kJ/mol) | reaction energy (kJ/mol) | kind |
|---|---|---|---|
| C=CC=C.FCC(F)=S | 173 ± 3 | 51 ± 3 | loss of butadiene |
| F[C@H]1CC=CCS[C@@H]1F | 198 ± 3 | -100 ± 3 |  |
| C=CCCC(F)C(F)=S | 280 ± 9 | -52 ± 3 | [1,3] shift of a group |

* * *

CC(F)(Br)N=O.CSCCC=O

| product | barrier (kJ/mol) | reaction energy (kJ/mol) | kind |
|---|---|---|---|
| CSCC[C@H]([O-])[N+](=O)[C@@](C)(F)Br | 78 ± 4 | 73 ± 4 | addition |

* * *

C[C@H]1CC(=O)C(=S)[C@@]1(C)Cl

| product | barrier (kJ/mol) | reaction energy (kJ/mol) | kind |
|---|---|---|---|
| C=C1C(=S)C(=O)CC1C.Cl | 208 ± 3 | 73 ± 3 | loss of hydrogen chloride |
| C=CC(C)(Cl)C(=S)C(=C)O | 314 ± 3 | 115 ± 3 |  |
| C[C@H]1C=C(O)C(=S)[C@@]1(C)Cl | 319 ± 3 | -6 ± 3 | [1,3] hydrogen shift |
| C=C(Cl)C(C)CC(O)=C=S | 322 ± 3 | 161 ± 3 |  |
| C=C(C)C(C)(Cl)C(=S)C=O | 340 ± 3 | 109 ± 3 |  |

* * *

S=C1NN1S

| product | barrier (kJ/mol) | reaction energy (kJ/mol) | kind |
|---|---|---|---|
| N=C(S)N=S | 13 ± 2 | -103 ± 8 |  |
| N=C([S-])N=[SH+] | 23 ± 8 | -5 ± 8 | ring opening |
| N=C1SN1S | 29 ± 2 | -69 ± 2 | [1,3] shift of a group |